Calculated relative energies of isomers, kcal/mol (gas phase, no zero-point energy; best shapes found)

isomer,energy
FC(F)(F)Oc1ccon1,0.0
O=c1ccon1C(F)(F)F,4.2 ± 0.7
O=CC1N=C1OC(F)(F)F,17.1 ± 0.7
FC(F)(F)OC1=C=CON1,57.3 ± 0.7

isomer,energy
C[SiH](C)Br,0.0
CC[SiH2]Br,14.6 ± 0.3
C[SiH2]CBr,40.3 ± 0.3